Calculated reactions (electronic energies, gas phase; reactants and products apart; machine-learned potential, ±0.03 eV)

C[SH:3].O[C:1](CC(F)F)=[O:2] → C[S:3][C:1](O)(CC(F)F)[OH:2] (addition): broken S3–H4; formed C1–S3, O2–H4; barrier 1.85 eV   energy change 0.18 eV

C[SH:3].O=[C:1](CC(F)F)[OH:2] → C[S:3][C:1](=O)CC(F)F.[OH2:2] (exchange): broken C1–O2, S3–H4; formed C1–S3, O2–H4; barrier 1.92 eV   energy change 0.05 eV

C[SH:3].O=[C:2](O)[CH2:1]C(F)F → C[S:3][C:2](=O)O.FC(F)[CH3:1] (exchange): broken C1–C2, S3–H4; formed C1–H4, C2–S3; barrier 3.56 eV   energy change -0.21 eV

---

C[SH:3].OCC[C:1](O)=[O:2] → C[S:3][C:1](O)(CCO)[OH:2] (addition): broken S3–H4; formed C1–S3, O2–H4; barrier 1.87 eV   energy change 0.22 eV

C[SH:3].O=[C:1](CCO)[OH:2] → C[S:3][C:1](=O)CCO.[OH2:2] (exchange): broken C1–O2, S3–H4; formed C1–S3, O2–H4; barrier 2.15 eV   energy change 0.08 eV

OCC[C:1](O)=[O:2].S[CH3:3] → OCC[C:1](O)([OH:2])[CH2:3]S (addition): broken C3–H4; formed C1–C3, O2–H4; barrier 3.66 eV   energy change -0.04 eV